[1,6] hydrogen shift, calculated barrier and reaction energy (electronic energies, gas phase; closed-shell steps only; from a machine-learned potential)

barrier, reaction energy in kcal/mol
C/N=C(/S)[NH2+][BH2-]C1=C(C)CO1 | C/N=C(/[S-])[NH2+][BH2-]C1=[O+]CC1C | 17.0 ± 0.8 | 6.5 ± 0.8
C=C(O)C(=O)[C@@H]1C[C@H](C)N1C | C=[N+]1[C@@H](C)C[C@H]1/C([O-])=C(/C)O | 67.4 ± 0.8 | 43.6 ± 0.8
CC(=O)C/[O+]=C(/C)O | C=C(O)OCC(C)=[OH+] | 36.5 ± 0.4 | 30.7 ± 0.3
C=NN(CF)/C(C)=C\O | C/N=[N+](CF)\C(C)=C/[O-] | 26.3 ± 0.6 | 15.9 ± 0.6
C/N=C/[Si](C)(C#CN)CCl | C/[NH+]=C/[Si](C)(C#C[NH-])CCl | 23.5 ± 0.7 | 21.4 ± 0.7
C=C(N)C#C/C=C/O | CC(N)=C=C=C[C]O | 72.1 ± 0.6 | 46.8 ± 0.6